Computed reactions and their energies (gas phase, no zero-point energy; reactants and products apart; closed-shell steps only)

NC1=CNC1O.NSN1CC1F

| product | reaction energy (kcal/mol) | kind |
|---|---|---|
| N[C@H]1[C@H](NSN2C[C@H]2F)N[C@H]1O | -27.0 ± 0.8 | addition |

* * *

C#CN(C)OC(C)(C)C=C

| product | reaction energy (kcal/mol) | kind |
|---|---|---|
| CC1(C)O[N+]2(C)[C-]=CC1C2 | 4.6 ± 0.7 |  |
| C=CC1(C)CC(=C)N(C)O1 | -39.0 ± 0.7 |  |

* * *

C#CC#C[C@H]1CN(O)[C@@H]1CC

| product | reaction energy (kcal/mol) | kind |
|---|---|---|
| C#CC#CC=C.CC/C=N/O | 8.4 ± 0.8 | retro-[2+2] cycloaddition |
| C#CC#C[C@H]1C=N[C@@H]1CC.O | -17.4 ± 0.8 | loss of water |
| C#CC#CC1CN=C1CC.O | -21.2 ± 0.8 | loss of water |
| C#CC#CC(C)/C(CC)=N/O | -17.8 ± 0.8 |  |
| C#CC#CC(CCC)CN=O | 2.2 ± 0.8 |  |
| C#CC#C[C@@H](C)[C@@H](CC)N=O | -0.7 ± 0.8 |  |

* * *

CC12COC(=C1F)O2

| product | reaction energy (kcal/mol) | kind |
|---|---|---|
| CC1=C(F)C(=O)OC1 | -136.8 ± 2.1 | ring opening |
| CC(=O)COC#CF | -55.1 ± 2.1 |  |